[4+2] cycloaddition, calculated barrier and reaction energy (gas phase, electronic energies; relative to separate molecules; machine-learned potential, ±4 kJ/mol)

barrier, reaction energy in kJ/mol
- C=P.COc1ccccn1 → COC1=N[C@@H]2C=C[C@H]1PC2: 56, -72
- C=P.FC(F)(F)c1ccccn1 → FC(F)(F)[C@@]12C=C[C@@H](C=N1)CP2: 66, -56
- C=P.c1ccc(C2CC2)nc1 → C1=C[C@@]2(C3CC3)N=C[C@@H]1CP2: 76, -40
- C1=CCC=C1.N#Cc1ccccn1 → N#CC1=N[C@@H]2C=C[C@H]1[C@H]1C=CC[C@H]12: 107, -17
- C=P.Sc1ccccn1 → SC1=CC2C=CN1CP2: 121, 31
- C=P.FC(F)(F)Oc1ccccn1 → FC(F)(F)OC1=CC2C=CN1PC2: 121, 8
- C=CC(=C)C.C=Cc1ccccn1 → C=C[C@@]12CC(C)=CC[C@@H]1C=CC=N2: 164, -26
- Nc1ccccn1.c1ccncc1 → NC1=N[C@@H]2C=C[C@H]1[C@@H]1N=CC=C[C@@H]12: 185, 94
- O=CO.c1ccncc1 → O[C@@H]1O[C@@H]2C=C[C@H]1N=C2: 213, 131
- Fc1ccccn1.[N-]=[N+]=N → [NH-][N+]1=N[C@@H]2C=C[C@@]1(F)N=C2: 213, 157